Calculated start, saddle point and product (gas phase, electronic energies; machine-learned potential, ±0.6 kcal/mol)

CB1NCCC1(C)O → CB1NCC=C1C.O (loss of water)

20
reactant, positions in Å
C 1.276 0.638 1.871
B 0.683 -0.085 0.611
N 1.132 -1.283 0.066
C 0.452 -1.674 -1.169
C -0.827 -0.835 -1.142
C -0.485 0.433 -0.360
C -1.696 1.104 0.251
O 0.133 1.326 -1.325
H 2.162 0.150 2.274
H 0.531 0.689 2.669
H 1.542 1.674 1.645
H 1.939 -1.810 0.357
H 0.245 -2.744 -1.187
H 1.066 -1.429 -2.037
H -1.605 -1.378 -0.602
H -1.196 -0.598 -2.140
H -2.186 0.442 0.968
H -1.408 2.013 0.783
H -2.418 1.375 -0.521
H 0.499 2.073 -0.845

20
transition state, 61.9 kcal/mol above the reactant
C 1.435 0.699 1.760
B 0.725 -0.127 0.636
N 1.204 -1.270 -0.009
C 0.325 -1.806 -1.040
C -0.827 -0.817 -1.070
C -0.713 0.084 0.020
C -1.845 0.889 0.538
O 0.174 1.388 -1.365
H 2.401 0.288 2.052
H 0.815 0.765 2.656
H 1.595 1.721 1.413
H 2.126 -1.660 0.079
H -0.021 -2.810 -0.780
H 0.845 -1.869 -1.997
H -1.800 -1.129 -1.434
H -0.436 0.196 -1.728
H -2.364 0.288 1.291
H -1.501 1.803 1.016
H -2.557 1.133 -0.248
H 0.256 2.316 -1.623

20
product, 1.6 kcal/mol relative to the reactant
C 1.188 0.414 2.099
B 0.564 -0.294 0.848
N 1.163 -1.297 0.074
C 0.330 -1.727 -1.035
C -0.904 -0.890 -0.884
C -0.835 -0.049 0.167
C -1.909 0.910 0.574
O 0.906 1.572 -2.216
H 2.152 0.003 2.398
H 0.517 0.359 2.958
H 1.331 1.478 1.891
H 2.072 -1.705 0.185
H 0.094 -2.793 -0.974
H 0.820 -1.548 -1.996
H -1.737 -0.993 -1.569
H 0.314 1.046 -1.667
H -2.202 0.741 1.612
H -1.550 1.938 0.517
H -2.798 0.821 -0.049
H 0.321 2.095 -2.765

Bond lengths, start to saddle to product (Å; atoms in order): C5–H16 1.09, 1.27, 2.42; C6–O8 1.45, 2.10, 3.37; O8–H16 2.48, 1.39, 0.96


COC(=O)/C=C\SC.C[O-] → CO.COC(=O)/C=[C-]\SC (hydrogen transfer between molecules)

21
reactant, positions in Å
C 0.011 -0.421 0.144
C 0.563 0.185 -0.935
C 1.590 1.199 -0.855
O 2.107 1.645 0.150
O 1.962 1.644 -2.097
C 2.974 2.637 -2.069
S 0.432 -0.096 1.784
C -0.730 -1.210 2.617
H -0.752 -1.241 0.017
H 0.228 -0.105 -1.920
H 3.873 2.262 -1.582
H 3.180 2.882 -3.107
H 2.638 3.522 -1.530
H -1.565 -0.636 3.015
H -1.104 -1.943 1.885
H -0.200 -1.694 3.434
C -3.062 -1.776 0.255
O -1.912 -2.490 0.115
H -3.738 -1.819 -0.627
H -3.695 -2.095 1.116
H -2.895 -0.680 0.425

21
transition state, 2.3 kcal/mol above the reactant
C -0.035 -0.477 0.198
C 0.542 0.150 -0.863
C 1.574 1.157 -0.785
O 2.101 1.610 0.213
O 1.947 1.604 -2.034
C 2.958 2.595 -2.006
S 0.436 -0.132 1.823
C -0.703 -1.230 2.711
H -0.953 -1.446 0.012
H 0.213 -0.117 -1.860
H 3.859 2.223 -1.520
H 3.165 2.840 -3.045
H 2.625 3.483 -1.469
H -1.549 -0.666 3.100
H -1.062 -1.998 2.026
H -0.163 -1.682 3.543
C -3.030 -1.623 0.040
O -1.845 -2.311 -0.116
H -3.687 -1.690 -0.844
H -3.628 -1.982 0.898
H -2.861 -0.541 0.216

21
product, -0.6 kcal/mol relative to the reactant
C 0.002 -0.512 0.196
C 0.567 0.168 -0.848
C 1.625 1.149 -0.770
O 2.208 1.555 0.218
O 1.954 1.642 -2.020
C 2.986 2.610 -1.999
S 0.570 -0.221 1.804
C -0.527 -1.351 2.699
H -1.299 -1.705 -0.104
H 0.205 -0.026 -1.852
H 3.899 2.204 -1.564
H 3.157 2.889 -3.036
H 2.695 3.485 -1.417
H -1.560 -1.009 2.645
H -0.464 -2.349 2.273
H -0.204 -1.368 3.740
C -3.214 -1.453 0.065
O -2.128 -2.275 -0.253
H -3.926 -1.403 -0.767
H -3.757 -1.825 0.943
H -2.884 -0.432 0.285

Changing bonds at start, saddle and product (Å; atoms numbered as listed): C1–H9 1.13, 1.35, 1.79; H9–O18 1.71, 1.25, 1.02


C=C1SC(Br)C(=O)C1=C → O=C1C2=C(CC2)SC1Br (ring closure (ring of 4))

14
reactant, positions in Å
C -1.571 -1.631 -0.219
C -0.438 -0.937 -0.082
S 1.051 -1.671 0.540
C 1.771 -0.097 0.956
Br 1.330 0.521 2.770
C 1.151 0.925 0.006
O 1.701 1.944 -0.322
C -0.195 0.465 -0.444
C -1.013 1.297 -1.096
H -1.641 -2.662 0.091
H -2.448 -1.169 -0.650
H 2.851 -0.113 0.899
H -1.993 0.993 -1.433
H -0.686 2.308 -1.296

14
transition state, 49.6 kcal/mol above the reactant
C -1.686 -1.143 -0.368
C -0.372 -0.826 0.081
S 0.888 -1.643 0.975
C 1.782 -0.065 1.120
Br 1.806 0.561 2.958
C 1.098 1.031 0.249
O 1.581 2.127 0.104
C -0.094 0.443 -0.335
C -1.020 0.721 -1.396
H -1.980 -2.134 -0.696
H -2.478 -0.504 -0.011
H 2.821 -0.180 0.834
H -0.971 0.100 -2.275
H -1.500 1.686 -1.521

14
product, 13.5 kcal/mol relative to the reactant
C -1.607 -0.921 -0.658
C -0.317 -0.805 0.125
S 0.777 -1.582 1.213
C 1.797 -0.072 1.186
Br 1.863 0.762 2.936
C 1.221 0.974 0.171
O 1.814 1.992 -0.092
C -0.029 0.432 -0.310
C -1.273 0.528 -1.178
H -1.611 -1.694 -1.423
H -2.505 -0.999 -0.049
H 2.822 -0.319 0.931
H -1.089 0.588 -2.248
H -1.991 1.289 -0.882

Bond lengths, start to saddle to product (Å; atoms in order): C1–C9 3.11, 2.23, 1.58